Addition, calculated reaction energy (gas phase, no zero-point energy; relative to separate molecules; closed-shell steps only; ±3 kJ/mol)

reaction energy in kJ/mol
Br.C=CCC(=O)SC | C=CCC(O)(Br)SC | 3
C#N.CSC(=O)Cc1ccccc1 | CSC(=O)/C=C1/C=CC=CC1C=N | 77
C=COC.CSC(=O)CCO | COC(C)OCCC(=O)SC | -78
C1=NCON=C1.C=C(S)C(N)=O | N/C(O)=C(\S)CC1N=CC=NO1 | -55
C=C(C)CC(=O)SC.N | CSC(=O)CC(C)(C)N | -69
C=CC=C.COCCC(=O)SC | C=C=CCOC(CCOC)SC | 87
CSC(=O)CCC#N.P | CSC(CCC#N)OP | -24
CCCC(=O)SC.NN | CCCC(ONN)SC | 133
C=CC(=C)OC.C=CCCC(=O)SC | C=CCC(CCC(=C)OC)C(=O)SC | -95